Calculated start, saddle point and product (electronic energies, gas phase; machine-learned potential, ±6 kJ/mol)

N=C[C@@H]1OC[C@@H]1C=O → C=O.N=C/C=C\C=O (retro-[2+2] cycloaddition)

Start (Å)
N 1.71 -1.21 -0.60
C 0.60 -1.57 -0.09
C -0.17 -0.65 0.80
O -1.58 -0.75 0.55
C -1.65 0.63 0.12
C -0.18 0.86 0.46
C 0.71 1.38 -0.64
O 0.30 1.65 -1.74
H 2.11 -1.95 -1.16
H 0.13 -2.55 -0.24
H 0.05 -0.88 1.85
H -2.37 1.19 0.71
H -1.87 0.71 -0.94
H -0.02 1.47 1.35
H 1.76 1.54 -0.37

Saddle point (Å), 226 kJ/mol above the start
N 0.86 -1.07 -1.26
C 0.72 -1.55 -0.06
C 0.26 -0.69 0.96
O -2.21 -0.42 0.72
C -1.53 0.50 -0.04
C -0.16 0.71 0.61
C 0.80 1.48 -0.27
O 0.43 2.35 -1.01
H 1.15 -1.80 -1.91
H 0.93 -2.59 0.20
H 0.18 -1.05 1.97
H -2.16 1.38 -0.17
H -1.35 0.10 -1.05
H -0.27 1.29 1.53
H 1.87 1.24 -0.17

Product (Å), 21 kJ/mol from the start
N 0.79 -1.30 -1.07
C 0.99 -1.58 0.16
C 0.62 -0.67 1.24
O -2.84 -0.15 -0.03
C -2.27 0.56 -0.82
C 0.50 0.66 1.14
C 0.80 1.45 -0.08
O 0.29 2.54 -0.27
H 1.13 -2.05 -1.67
H 1.43 -2.53 0.47
H 0.40 -1.14 2.19
H -2.54 1.62 -0.95
H -1.44 0.19 -1.44
H 0.15 1.24 1.98
H 1.50 1.02 -0.80

Changing bonds at start, saddle and product (Å; atoms numbered as listed): C3–O4 1.44, 2.49, 3.72; C5–C6 1.53, 1.53, 3.40